Computed reactions and their energies (electronic energies, gas phase; relative to separate molecules; products apart, ions in contact; closed-shell steps only; machine-learned potential)

Start: C=CC(=C=C=O)C(O)OCC

| product | reaction energy (kcal/mol) | kind |
|---|---|---|
| C=C/C(C=C=O)=C\O.CC=O | -3.1 ± 0.4 | loss of acetaldehyde |
| C=CC(=C=C=O)C=O.CCO | +16.5 ± 0.4 | loss of ethanol |
| CC=C=C=C=O.CCOC=O | +7.0 ± 0.5 |  |
| C=C[C@]1(C#CO)O[C@H]1OCC | +34.9 ± 0.5 |  |
| C=CC1=CC(=O)OC1OCC | -46.0 ± 0.4 |  |


Start: N#CSCC1(N=N)COC1

| product | reaction energy (kcal/mol) | kind |
|---|---|---|
| C=C(CSC#N)N=N.C=O | +7.7 ± 0.7 | retro-[2+2] cycloaddition |
| COCC(CSC#N)=[N+]=[N-] | -7.1 ± 0.7 |  |
| N#C/[NH+]=N/C1(C[S-])COC1 | +38.8 ± 0.8 | [1,5] shift of a group |
| N#CSC1(N=N)CCOC1 | -19.2 ± 0.7 |  |


Start: C1=NCN2CC=12.CNC#CC=S

| product | reaction energy (kcal/mol) | kind |
|---|---|---|
| CNC(=C=C[S-])C1=NC[N+]2=C1C2 | -64.9 ± 2.2 | addition |
| C1=C2CN2C[N-]1.CNC#CC#[S+] | -46.5 ± 2.2 | hydrogen transfer between molecules |


Start: COC(C)OC#CCl

| product | reaction energy (kcal/mol) | kind |
|---|---|---|
| C=COC.O=C=CCl | -9.3 ± 0.6 |  |
| CO/C(C)=[O+]/[C-]=C/Cl | +16.2 ± 0.6 | [1,4] hydrogen shift |


Start: C=C1C(O)=CC1N(S)C(C)C

| product | reaction energy (kcal/mol) | kind |
|---|---|---|
| C=C=C(O)/C=C/N(S)C(C)C | +5.3 ± 0.8 | ring opening |
| CC(C)N(S)[C@H]1[C@@H]2C(=O)[C@]21C | +13.3 ± 0.8 |  |
| C=C1C(=O)CC1N(S)C(C)C | -12.1 ± 0.8 |  |
| C=CC(C=C=O)N(S)C(C)C | -7.4 ± 0.8 |  |


Start: CC[C@H](S)[C@@H](C)OC

| product | reaction energy (kcal/mol) | kind |
|---|---|---|
| CC/C=C(/C)OC.S | +18.9 ± 0.6 | loss of hydrogen sulfide |
| C=CC(S)CC.CO | +18.4 ± 0.6 | loss of methanol |
| CCC=S.CCOC | +23.6 ± 0.6 |  |
| C.CCC(=S)C(C)O | +2.6 ± 0.6 | loss of methane |
| C=C.COC(C)CS | +26.0 ± 0.6 | loss of ethylene |
| C.C/C=C/S.CC=O | +23.0 ± 0.6 |  |
| CC[C@@H](C)[C@H](S)OC | 0.0 ± 0.6 |  |


Start: CNP(N)C(C)ON

| product | reaction energy (kcal/mol) | kind |
|---|---|---|
| C/N=P/C(C)ON.N | +31.6 ± 0.6 | loss of ammonia |


Start: C[C@H]1N(SCN)[C@]1(C)O

| product | reaction energy (kcal/mol) | kind |
|---|---|---|
| CC(=O)C(C)NSCN | -19.5 ± 0.6 |  |
| C=N.C[C@H]1N(S)[C@]1(C)O | +25.3 ± 0.6 |  |


Start: Oc1ccccc1.S=C=S

| product | reaction energy (kcal/mol) | kind |
|---|---|---|
| O=C1C=CC=CC1C(=S)S | +24.8 ± 0.7 | addition |
| O[C@@]12C=C[C@@H](C=C1)SC2=S | +26.2 ± 0.8 | [4+2] cycloaddition |
| O[C@@]12C=C[C@@H](C=C1)C(=S)S2 | +30.2 ± 0.8 | [4+2] cycloaddition |
| OC1=C[C@H]2C=C[C@@H]1C(=S)S2 | +27.6 ± 0.7 | [4+2] cycloaddition |
| S=C(S)Oc1ccccc1 | +8.3 ± 0.7 | addition |
| OC1=C[C@H]2C=C[C@@H]1SC2=S | +27.1 ± 0.7 | [4+2] cycloaddition |
| O=C1C=CC=CC1SC=S | +26.5 ± 0.7 | addition |


Start: C=CN(C)O/C(C)=C\CNC

| product | reaction energy (kcal/mol) | kind |
|---|---|---|
| C/N=C\CC(CNC)C(C)=O | -52.6 ± 0.8 | [3,3] sigmatropic shift |
| C=CN(C)C(CNC)C(C)=O | -47.7 ± 0.8 | [1,3] shift of a group |


Start: N/C=C(/F)S.NOCC(O)O

| product | reaction energy (kcal/mol) | kind |
|---|---|---|
| N[C@H](NOCC(O)O)[C@@H](F)S | -21.3 ± 0.8 | addition |
| NC[C@](F)(S)O[C@@H](O)CON | -18.1 ± 0.8 | addition |


Start: C[C@H]1C[C@H](Br)C1=C=O

| product | reaction energy (kcal/mol) | kind |
|---|---|---|
| CC1CC=C1C(=O)Br | -10.7 ± 0.6 | [1,3] shift of a group |
| C=CCC(Br)C#CO | +27.9 ± 0.6 |  |
| O=C[C@]12C[C@H]1C[C@@H]2Br | +4.7 ± 0.6 |  |